[1,2] shift of a group: 10 computed examples (gas phase, electronic energies; closed-shell steps only)

(reaction energy, barrier; kcal/mol)
- CCC/C(=N\OC)C(=O)CN → CCC[C]N(OC)C(=O)CN: +43 ± 1, 64 ± 1
- N[C@@H]1CCB(O)[C@H](N)C1 → NC1CC[B-](O)(C=[NH2+])C1: +30 ± 1, 35 ± 1
- CO[C@@H]1CNSC[C@@H]1C → COC1C[NH+]([S-])CC1C: +15 ± 1, 64 ± 2
- CN(O)P(CO)C(O)CN → C=P(O)(C(O)CN)N(C)O: -7 ± 1, 69 ± 1
- CCPC(O)C=C(C)C → CC[PH](O)=CC=C(C)C: -3 ± 1, 54 ± 1
- CC1(C)CCCNS1 → CC1(C)CCC[NH+]1[S-]: +15 ± 1, 60 ± 2
- C=C(CC)OC#CS → C=C(CC)C([O-])=C=[SH+]: +2 ± 1, 51 ± 1
- COC=C=C1NSS1 → CO/C=C1\[C]NSS1: -10 ± 1, 31 ± 2
- CN(O)C#CN=N → C/N=C(\O)[C]N=N: -53 ± 1, 32 ± 1
- C=C([C@@H](P)Cl)[C@@H](C)CC → C=C(C=[PH2]Cl)C(C)CC: +11 ± 1, 52 ± 1